Calculated reactions and barriers (gas phase, no zero-point energy; products apart; ±0.8 kcal/mol)

reactant: C=CC[C:1](c1cccs1)([OH:2])[OH:3]
product: C=CC[C:1](c1cccs1)=[O:2].[OH2:3]
bonds: broken C1–O3, O2–H4; formed O3–H4
barrier: 45.4 kcal/mol
reaction energy: 6.2 kcal/mol

reactant: O[C:1](O)(c1scc[cH:3]1)[CH2:2]C=[CH2:4]
product: O[C:1](O)=C1SC=C[CH:3]1[CH2:4]C=[CH2:2]
bonds: broken C1–C2; formed C3–C4
barrier: 56.2 kcal/mol
reaction energy: 20.9 kcal/mol

reactant: OC(O)(C[CH:3]=[CH2:4])[c:1]1cc[cH:2]s1
product: OC1(O)C[C@H:3]2[C@:1]13C=C[C@H:2](S3)[CH2:4]2
bonds: formed C1–C3, C2–C4
barrier: 63.5 kcal/mol
reaction energy: 37.1 kcal/mol

reactant: OC(C[CH:2]=[CH2:3])(c1cccs1)[OH:1]
product: O[C@@]1(c2cccs2)C[C@H:2]([CH3:3])[O:1]1
bonds: broken O1–H4; formed O1–C2, C3–H4
barrier: 66.5 kcal/mol
reaction energy: 4.7 kcal/mol

reactant: C=CC[C:1](O)([OH:2])[c:3]1cccs1
product: C=CC[C:1](O)=[O:2].c1cs[cH:3]c1
bonds: broken C1–C3, O2–H4; formed C3–H4
barrier: 73.5 kcal/mol
reaction energy: 1.2 kcal/mol